Lowest calculated barriers found (electronic energies, gas phase; reactants and products apart; closed-shell steps only; from a machine-learned potential)

From C[C@H]1O[C@@H]2C(=O)O[C@H]12

| product | barrier (kcal/mol) | reaction energy (kcal/mol) |
|---|---|---|
| CC1C=CO1.O=C=O | 46.8 ± 0.3 | -14.1 ± 0.3 |

From C=C1CCSC(=O)C1C

| product | barrier (kcal/mol) | reaction energy (kcal/mol) |
|---|---|---|
| C=C(CCS)C(C)=C=O | 65.4 ± 0.6 | 25.0 ± 0.6 |
| C=C(CC=S)C(C)C=O | 69.3 ± 0.6 | 29.5 ± 0.6 |
| C=C1CCSC(O)=C1C | 71.4 ± 0.6 | 9.0 ± 0.6 |
| C=CC(=C)C(C)C(O)=S | 73.8 ± 0.6 | 18.7 ± 0.6 |
| C=CC(=C)C(C)C(=O)S | 76.2 ± 2.1 | 15.6 ± 0.6 |
| C#CCCS/C(O)=C/C | 86.8 ± 0.6 | 48.4 ± 0.6 |
| C=C1[C@H](C)C(=O)S[C@H]1C | 90.9 ± 0.6 | -4.1 ± 0.6 |
| C=C1CCSC1(C)C=O | 103.8 ± 0.6 | 8.9 ± 0.6 |

From C#CNCN=S.CC1(SN)C=N1

| product | barrier (kcal/mol) | reaction energy (kcal/mol) |
|---|---|---|
| C[C@]1(SN)N[C@H]1C=C=NCN=S | 14.8 ± 2.2 | -46.7 ± 2.2 |
| C[C@]1(SN)N[C@@H]1C=C=NCN=S | 16.1 ± 2.2 | -45.4 ± 2.2 |
| C=C(NCN=S)NSC1(C)C=N1 | 49.2 ± 2.2 | -44.4 ± 2.2 |

From C[C@H]1[C@@H]2OCCO[C@]12S

| product | barrier (kcal/mol) | reaction energy (kcal/mol) |
|---|---|---|
| C[C@@H]1C(=S)[C@H]1OCCO | 40.4 ± 0.6 | 18.3 ± 0.6 |
| CCC1OCCOC1=S | 56.7 ± 0.7 | -22.8 ± 0.6 |
| CC1COCCOC1=S | 58.7 ± 0.6 | -21.1 ± 0.6 |

From C/C=C1\COC(O)SN1

| product | barrier (kcal/mol) | reaction energy (kcal/mol) |
|---|---|---|
| C/C=C(\COC=O)NS | 37.9 ± 0.7 | -9.6 ± 0.6 |
| C/C=C(\CO)NSC=O | 43.8 ± 0.6 | -2.9 ± 0.6 |
| CC(O)C(=N)COC=S | 61.1 ± 0.7 | -7.8 ± 0.6 |
| C=C(CC)NSC(=O)O | 61.9 ± 0.7 | -26.1 ± 0.6 |
| C=C(NSC=O)C(C)O | 69.2 ± 0.6 | -7.5 ± 0.7 |
| [CH2-][OH+]C(O)SN=C=CC | 112.9 ± 0.8 | 107.0 ± 0.7 |

From NC(N)C(=O)S.NC1=C[C@H]2O[C@@H]12

| product | barrier (kcal/mol) | reaction energy (kcal/mol) |
|---|---|---|
| N=C1[C@@H]2O[C@@H]2[C@H]1[C@@](O)(S)C(N)N | 15.0 ± 0.8 | -23.7 ± 0.8 |